Computed barriers and reaction energies (electronic energies, gas phase; relative to the pair in contact; products in contact; ±3 kJ/mol)

C1C[CH:1]=C1C1CO1.[NH2+]=[CH2:2]>>N[CH2:2][C@@H:1]1CC[C+]1[C@H]1CO1
formed C1–C2
barrier 56 kJ/mol, ΔE +47 kJ/mol


FC(F)(F)[C:1]1=CC[CH2:2]1.[Cl-:3]>>FC(F)(F)/[C-:1]=C/C[CH2:2][Cl:3]
broken C1–C2; formed C2–Cl3
barrier 176 kJ/mol, ΔE +126 kJ/mol

FC(F)(F)[C:1]1=C[CH2:2]C1.[Cl-]>>FC(F)(F)[CH:1]1C=[CH:2]C1.[Cl-]
broken C2–H3; formed C1–H3
barrier 197 kJ/mol, ΔE -11 kJ/mol

FC(F)(F)C1=[CH:1][CH2:2]C1.[Cl-:3]>>FC(F)(F)C(C[CH2:2][Cl:3])=[CH-:1]
broken C1–C2; formed C2–Cl3
barrier 197 kJ/mol, ΔE +158 kJ/mol

F[C:2](F)(F)[C:1]1=CCC1.[Cl-:3]>>C1=[C:1]([Cl:3])CC1.F[C-:2](F)F
broken C1–C2; formed C1–Cl3
barrier 304 kJ/mol, ΔE +256 kJ/mol


FC(F)(F)c1ccc(C2=C[CH2:1]C2)cc1.[OH-:2]>>FC(F)(F)c1ccc([C-]2C=[CH:1]C2)cc1.[OH2:2]
broken C1–H3; formed H3–O2
barrier 5 kJ/mol, ΔE -73 kJ/mol


ClCC1=[CH:1]C[CH2:2]1.[CH2:3]=[NH2+:4]>>ClCC1=[CH:2]C[CH:1]1[CH2:3][NH3+:4]
broken C2–H5; formed C1–C3, H5–N4
barrier 41 kJ/mol, ΔE -115 kJ/mol

ClCC1=[CH:1]CC1.[NH2+]=[CH2:2]>>N[CH2:2][CH:1]1CC[C+]1CCl
formed C1–C2
barrier 45 kJ/mol, ΔE +42 kJ/mol

ClC[C:1]1=C[CH2:2]C1.[CH2:3]=[NH2+:4]>>ClC[C:1]1([CH2:3][NH3+:4])C=[CH:2]C1
broken C2–H5; formed C1–C3, H5–N4
barrier 67 kJ/mol, ΔE -81 kJ/mol

ClC[C:2]1=[CH:1]CC1.[NH2+]=[CH2:3]>>[NH2+]=[CH:3][C:2]1(CCl)CC[CH2:1]1
broken C3–H4; formed C1–H4, C2–C3
barrier 96 kJ/mol, ΔE -126 kJ/mol

ClCC1=[CH:1]C[CH2:2]1.[CH2:3]=[NH2+:4]>>ClCC1=[CH:2]C[CH:1]1[NH2+:4][CH3:3]
broken C2–H5; formed C1–N4, H5–C3
barrier 98 kJ/mol, ΔE -97 kJ/mol

ClC[C:1]1=C[CH2:2]C1.[CH2:3]=[NH2+:4]>>ClC[C:1]1([NH2+:4][CH3:3])C=[CH:2]C1
broken C2–H5; formed C1–N4, H5–C3
barrier 102 kJ/mol, ΔE -85 kJ/mol


C=[NH2+:2].C[P:1](C)C1=CCC1>>C=[NH:2].C[PH+:1](C)C1=CCC1
broken N2–H3; formed P1–H3
barrier 6 kJ/mol, ΔE -30 kJ/mol


C1=[C:1]([F:2])CC1.C[C:3]#[O+:4]>>C/[C:3]([F:2])=[O+:4]/[C:1]1=CCC1
broken C1–F2; formed C1–O4, F2–C3
barrier 77 kJ/mol, ΔE -30 kJ/mol

C([CH3:3])#[O+:4].F[C:2]1=[CH:1]CC1>>F[C@H:2]1CC[C@@H:1]1[O+:4]=C=[CH2:3]
broken C3–H5; formed C1–O4, C2–H5
barrier 155 kJ/mol, ΔE +78 kJ/mol

F[C:2]1=[CH:1]CC1.[O+]#[C:4][CH3:3]>>[O+]#[C:4][C@@:2]1(F)CC[C@H:1]1[CH3:3]
broken C3–C4; formed C1–C3, C2–C4
barrier 266 kJ/mol, ΔE -48 kJ/mol